Computed reactions and barriers (gas phase, electronic energies; products apart; closed-shell steps only; machine-learned potential, ±0.6 kcal/mol)

reactant: CC(C#N)([C:2]#[C:1]C)[SH:3]
product: CC1(C#N)/[C:2](=[CH:1]\C)[S:3]1
bonds: broken S3-H4; formed C1-H4, C2-S3
reaction energy: -12 kcal/mol
barrier: 60 kcal/mol

reactant: CC#CC(C)([SH:1])[C:2]#[N:3]
product: CC#CC1(C)[S:1][C:2]1=[NH:3]
bonds: broken S1-H4; formed S1-C2, N3-H4
reaction energy: 13 kcal/mol
barrier: 67 kcal/mol

reactant: CC(S)([C:2]#C[CH3:1])[C:3]#[N:4]
product: CC1(S)[C:2](=C=[CH2:1])[C:3]1=[NH:4]
bonds: broken C1-H5; formed C2-C3, N4-H5
reaction energy: 40 kcal/mol
barrier: 68 kcal/mol

reactant: C[C:2](S)(C#C[CH3:1])[C:3]#N
product: C[C:2](S)=C=C=[CH2:1].N#[CH:3]
bonds: broken C1-H4, C2-C3; formed C3-H4
reaction energy: 30 kcal/mol
barrier: 77 kcal/mol